Addition: 6 computed examples (gas phase, electronic energies; relative to separate molecules; closed-shell steps only)

(barrier; kJ/mol)
- F[C@]12NC[C@H]1O2.NC1=C=CN=C1 → NC1=CN=C[C@H]1[C@@]12CN[C@]1(F)O2: 71 ± 9
- C=CC(=C)OC.COC(=O)COO → C=C=C(CC(O)(COO)OC)OC: 219 ± 2
- C=COC.COCCOO → COCCOOCCOC: 266 ± 2
- C=Cn1nccn1.N=N/C(Br)=C\O → C=CN1N=C[C@H]([C@@](Br)(C=O)N=N)N1: 133 ± 4
- CNC#CNO.O=CC(O)(O)S → CN=C=C(NO)C(O)C(O)(O)S: 66 ± 4
- C=C1CCCN1.O=c1ccc(=O)so1 → C=C1CCCN1C1CC(=O)OSC1=O: 164 ± 4